Calculated relative energies of isomers, eV (gas phase, no zero-point energy; best shapes found; machine-learned potential)

CCC1=C(OC)C(N)B(C)O1 < CBO/C(CC)=C(/C=N)OC < CBOC(=C\C)/C(=C\N)OC
0.00, 0.77 ± 0.03, 0.80 ± 0.03

C#CC1=C(C)CSCC1 < C=C=C1CCSCC1=C < C#C[C@@]12CCSC[C@@H]1C2 < C#C/C(C=C)=C(\C)CS < C#C/C(=C/CS)C(=C)C < C#CC(CC=S)C(=C)C
0.00, 0.12 ± 0.03, 0.56 ± 0.03, 0.76 ± 0.03, 0.91 ± 0.03, 1.08 ± 0.03

C[C@@H]1OC(=O)[C@@H](CO)C1(C)C < C=C(C(=O)O)C(C)(C)C(C)O < C[C@@H](O)C(C)(C)[C@@H]1COC1=O < CC1(C)C(CO)=C(O)CC1O < CC(O)C(C)(C)C(=C=O)CO
0.00, 0.51 ± 0.02, 0.76 ± 0.02, 1.08 ± 0.02, 1.53 ± 0.02

[C-]#[N+]C1=C(C)N(C)C1 < C=C1C2=NC2CN1C < C=C1[C]N=CCN1C < CN1CC2C3=C1CN32
0.00, 0.86 ± 0.02, 1.29 ± 0.02, 3.87 ± 0.03

C=C=C(N)N(C)C=S < C=C1C(N)=[N+](C)C1[S-] < C/N=C\SCC#CN
0.00, 0.35 ± 0.02, 0.54 ± 0.02

CC[C@@H]1CSC[C@]1(O)C=O < CCC1CSCOCC1=O < CCC1CSCOC=C1O < CCCCSCOC=C=O
0.00, 0.46 ± 0.03, 0.98 ± 0.03, 1.93 ± 0.03

CCC1CCOC1=S < C=CC(CC)C(O)=S < CCC1=C(S)OCC1 < CCC(C=S)CC=O < CCC(=C=S)CCO
0.00, 0.40 ± 0.02, 0.59 ± 0.02, 0.75 ± 0.02, 1.14 ± 0.02

CNC(=N)CCC=O < C/N=C(\N)CCC=O < CNC1(N)CCC1=O < CNC1(N)CC=C1O
0.00, 0.01 ± 0.03, 0.66 ± 0.02, 1.31 ± 0.02

C=N[C@@]1([C@@H](C)Br)CS1 < C=N/C(=C/S)C(C)Br < C/N=C(\C=S)C(C)Br
0.00, 0.13 ± 0.02, 0.19 ± 0.02

CCC(=O)C1CC1(C)C < CC/C(O)=C/C=C(C)C < C=C(C)C/C=C(\O)CC
0.00, 0.12 ± 0.02, 0.29 ± 0.02